Calculated reaction energies (gas phase, no zero-point energy; products apart; closed-shell steps only; machine-learned potential, ±0.5 kcal/mol)

NC1C(=O)OC([O-])=C1c1ccncc1
* NC(=O)/C=C(\C(=O)[O-])c1ccncc1, energy change -4.2 kcal/mol

O\C=C/C=C/C=C/c1cccs1
* O=C/C=C\C/C=C/c1cccs1, energy change +2.0 kcal/mol  ([1,5] hydrogen shift)
* O=C[C@H]1C[C@@H]1/C=C/c1cccs1, energy change +3.7 kcal/mol

ON1[C@H]2C[SiH2]O[C@H]21
* O[C@@H]1[C@@H]2C[SiH2]ON21, energy change +2.1 kcal/mol
* C[C@H]1[C@H]2O[SiH2]ON12, energy change -19.3 kcal/mol
* O=NC1CO[SiH2]C1, energy change -5.1 kcal/mol
* O=NC1CC[SiH2]O1, energy change -9.3 kcal/mol
* C1[SiH2]OC2N=C12.O, energy change -2.5 kcal/mol  (loss of water)

CC1(SC#N)OCO1
* C=O.CC(=O)SC#N, energy change -6.2 kcal/mol  (retro-[2+2] cycloaddition)
* N#CSCC1OCO1, energy change +4.8 kcal/mol

CC1(C)SSC=C1F
* CC(C)=C(F)C=S=S, energy change +13.8 kcal/mol  (ring opening)
* CC1(C)SC1(F)C=S, energy change +15.1 kcal/mol  ([1,3] shift of a group)
* CS/C(C)=C(/F)C=S, energy change +16.0 kcal/mol
* CC(=S)C(C)(F)C=S, energy change +14.6 kcal/mol
* CC(C)(F)C1=CSS1, energy change +4.5 kcal/mol

CC(C)(C)[SiH](O)F
* CC(C)(C)[Si](=O)F.[H][H], energy change +48.1 kcal/mol  (loss of hydrogen)
* CC(C)(C)[SiH]=O.F, energy change +80.5 kcal/mol  (loss of hydrogen fluoride)
* CC(C)C.O=[SiH]F, energy change +44.2 kcal/mol
* CC1(C)C[SiH]1O.F, energy change +80.5 kcal/mol  (loss of hydrogen fluoride)

C=NOCCC#N
* C1=CCONCN=1, energy change +43.9 kcal/mol
* C=CC#N.CN=O, energy change +30.1 kcal/mol
* O=NCN=C1CC1, energy change +50.8 kcal/mol

C=C(ON=C=NC)C(C)N
* CN=C=NCC(=O)C(C)N, energy change -54.5 kcal/mol  ([1,3] shift of a group)
* C#CC(C)N.C/N=C/N=O, energy change +42.4 kcal/mol
* C=CC(=C)ON=C=NC.N, energy change +14.6 kcal/mol  (loss of ammonia)
* C=C(O)C(N)CC1=NN1C, energy change -4.3 kcal/mol
* C=NC#N.CC(N)CC=O, energy change -35.6 kcal/mol

CC(C)N=C=CS
* C=CC.N#CCS, energy change -0.4 kcal/mol  (loss of propene)
* CC(C)/N=C1/CS1, energy change -6.1 kcal/mol
* CCC.N#CC=S, energy change +1.0 kcal/mol
* CC(C)/N=C\C=S, energy change -4.8 kcal/mol  ([1,3] hydrogen shift)
* CC(C)=N[C]CS, energy change +17.9 kcal/mol  ([1,4] hydrogen shift)

C#CN(C)CPC
* C=[N+](C)/[C-]=C\PC, energy change +22.9 kcal/mol  ([1,4] shift of a group)
* C#CNC.C=PC, energy change +19.2 kcal/mol
* CN1[C]CCPC1, energy change -4.7 kcal/mol
* C=C1N(C)CP1C, energy change -27.7 kcal/mol
* C#CN(C)C.C=P, energy change +28.5 kcal/mol
* C=C1CPCN1C, energy change -39.8 kcal/mol

C[C@H]1O[C@]1(C)PN
* C/C(=P\N)C(C)O, energy change -14.4 kcal/mol
* C/C(=P/N)C(C)O, energy change -12.1 kcal/mol
* C=C(PN)C(C)O, energy change -8.0 kcal/mol
* CC(=O)C(C)PN, energy change -23.3 kcal/mol
* C=CC(C)(O)PN, energy change -7.2 kcal/mol

CC1=C(C=N)CNC1(C)N
* CC1=NCC(C=N)=C1C.N, energy change +3.2 kcal/mol  (loss of ammonia)
* CC1=C(C=N)[CH-][NH2+]C1(C)N, energy change +49.0 kcal/mol  ([1,2] hydrogen shift)
* CC(=N)/C(C)=C(/C=N)CN, energy change +15.6 kcal/mol
* C[C@]12NC[C@H](C=N)[C@@]1(C)N2, energy change +16.5 kcal/mol
* C.CC1=C(C=N)CN=C1N, energy change +0.9 kcal/mol  (loss of methane)
* C=NC(C)(N)/C(C)=C/C=N, energy change +21.5 kcal/mol
* C[C@@H]1[C@](C)(N)NC[C@]12C=N2, energy change +28.9 kcal/mol